Addition: 25 computed examples (electronic energies, gas phase; relative to separate molecules; closed-shell steps only; from a machine-learned potential)

barrier, reaction energy in kcal/mol
CC=C=O.[CH2-][S+](C)C | C/C=C(/[O-])C[S+](C)C | -0.4 ± 0.6 | -24.8 ± 0.6
C=C=C(F)F.OC#CCO | C=CC(F)(F)C(=C=O)CO | 15.7 ± 0.7 | -80.2 ± 0.7
C1=NCSN=N1.NC1=C(Br)CN1 | N=C1NCC1(Br)N1C=NCSN1 | 20.9 ± 0.8 | -34.0 ± 0.8
C=C(N)C=O.NC/N=C(\S)Cl | C=C(N)C(O)N(CN)C(=S)Cl | 23.2 ± 0.8 | -18.6 ± 0.8
CCC(F)=C=N.N=C=C(N)N | CCC(F)(C=N)C(=N)C(=N)N | 28.0 ± 0.8 | -68.8 ± 0.8
C/C(S)=N\CO.C=C1COC1Cl | CC(=S)N(CO)[C@@]1(C)CO[C@H]1Cl | 29.5 ± 0.8 | -36.0 ± 0.8
Br.O=[N+]([O-])C1CN1 | ON(OBr)C1CN1 | 29.7 ± 0.5 | 25.6 ± 0.5
C1CN1.O=COO | OOC(O)N1CC1 | 30.0 ± 0.5 | -5.5 ± 0.5
CC1=C([SiH3])B1.CC1N=C1CBr | CC1=N[C@@]1(CBr)[C@]1([SiH3])B[C@H]1C | 35.4 ± 0.8 | -11.5 ± 0.8
CC(C)=NO.CCC(=S)SN | CCC(S)(SN)C(C)(C)N=O | 39.2 ± 0.8 | 12.1 ± 0.8
C#CC1CN1.C#[N+][O-] | C=NOC#CC1CN1 | 42.3 ± 0.6 | -12.9 ± 0.6
Cl.Nc1ccc(C2CN2)cc1 | NC1=CC[C@@](Cl)([C@H]2CN2)C=C1 | 45.5 ± 0.8 | 14.7 ± 0.8
C#N.CC#CC1CN1 | C=NC(C)=C=C1CN1 | 45.6 ± 0.6 | 7.4 ± 0.6
Br.FC(F)(F)c1ccc(C2CN2)cc1 | FC(F)(F)C1=C[C@@H](Br)[C@H]([C@H]2CN2)C=C1 | 49.2 ± 1.0 | 14.0 ± 1.0
C1=CCC=C1.[SiH3]C1CN1 | [SiH3][C@@]1([C@H]2C=CCC2)CN1 | 50.6 ± 0.6 | -21.8 ± 0.6
CC1COSC1.CSOC=C=O | CSO[C@@H](C=O)C[C@H]1COSC1 | 53.4 ± 2.2 | -32.9 ± 0.8
C1CC1C1CN1.C=CC(=C)C | C=C(C)CCN1CC1C1CC1 | 53.8 ± 0.8 | -15.6 ± 0.8
C=CC(=C)CBr.FC1(Cl)CO1 | C/C(=C\C[C@@H]1O[C@]1(F)Cl)CBr | 54.6 ± 0.8 | -27.5 ± 0.8
N#CCC1CN1.c1c[nH]cn1 | C(=C[C@@H]1CN1)=N[C@H]1CNC=N1 | 55.4 ± 0.8 | 26.6 ± 0.8
C#N.CN(C)C1CN1 | CN(C)C1CN1C=N | 56.4 ± 0.6 | -10.7 ± 0.6
C=CC(=C)C.FC1CN1 | C/C=C(/C)CC1(F)CN1 | 56.7 ± 0.6 | -25.8 ± 0.6
COC(=O)C1CN1.P | CO[C@@](O)(P)[C@@H]1CN1 | 57.3 ± 0.6 | 9.2 ± 0.6
C=C/C=C/OC.OC1CN1 | COC/C=C\C[C@@H]1N[C@H]1O | 60.5 ± 0.7 | -18.7 ± 0.7
C=C/C=C\OC.CC1CN1 | COC/C=C\C[C@@H]1N[C@@H]1C | 65.9 ± 0.7 | -17.0 ± 0.7
C=P.CC(C)(C)C1CN1 | CP[C@@H]1N[C@H]1C(C)(C)C | 66.7 ± 0.7 | -30.9 ± 0.6